Computed activation energies (gas phase, no zero-point energy; machine-learned potential, ±0.8 kcal/mol)

{
  "reactant": "C=C1NCCC1(C)C(=O)N=N",
  "reactions_kcal_mol": [
    {
      "product": "CC1=C(CNN=C=O)NCC1",
      "barrier": 24,
      "type": "[3,3] sigmatropic shift"
    },
    {
      "product": "C=C1NCCC1(C)[C]O.N#N",
      "barrier": 28,
      "type": "loss of nitrogen"
    },
    {
      "product": "C=C1NCC=C1C.NN=C=O",
      "barrier": 49
    },
    {
      "product": "C=C1CCNC1=C.NN=C=O",
      "barrier": 50
    },
    {
      "product": "C=C=NCC/C(C)=C(\\O)N=N",
      "barrier": 58
    }
  ]
}